Computed reactions, easiest found (gas phase, electronic energies; relative to separate molecules; from a machine-learned potential, ±0.7 kcal/mol)

# CC(C)(C)C1C=CCC1.F

| product | barrier (kcal/mol) | reaction energy (kcal/mol) | kind |
|---|---|---|---|
| CC(C)(C)[C@H]1CC[C@@H](F)C1 | 43 | -14 | addition |
| CC(C)(C)[C@H]1CCC[C@H]1F | 44 | -12 | addition |
| CC(C)(C)[C@H]1CCC[C@@H]1F | 48 | -13 | addition |